[R]CC(=O)O with methanol: calculated barriers for 7 substituents R (gas phase, electronic energies; reactants and products apart; lowest routes found)

R = dimethylamino: CN(C)CC(=O)O.CO → COC(=O)CN(C)C.O

| R | barrier (kcal/mol) | reaction energy (kcal/mol) |
|---|---|---|
| oxiranyl | 40.7 ± 0.4 | -4.3 ± 0.4 |
| trifluoromethoxy | 44.9 ± 0.8 | -4.8 ± 0.8 |
| dimethylamino | 42.5 ± 0.6 | -2.3 ± 0.6 |
| H | 41.1 ± 0.2 | -4.1 ± 0.2 |
| fluoro | 40.3 ± 0.5 | -4.6 ± 0.5 |
| methyl | 40.7 ± 0.3 | -4.1 ± 0.3 |
| fluoromethyl | 41.7 ± 0.6 | -4.4 ± 0.6 |